Easiest reactions found, calculated (gas phase, no zero-point energy; reactants and products apart; closed-shell steps only; from a machine-learned potential)

Start: CC(C=O)N=O.Cl/C=C/CCl

| product | barrier (kcal/mol) | reaction energy (kcal/mol) | kind |
|---|---|---|---|
| C[C@H](N=O)[C@@H](O)[C@@H](Cl)/C=C/Cl | 33.5 ± 0.8 | -17.9 ± 0.8 | addition |
| C/C=N/O[C@H](Cl)[C@H](C=O)CCl | 45.1 ± 0.8 | -38.8 ± 0.8 |  |

Start: CCC=C(F)F.CSC(=S)CN

| product | barrier (kcal/mol) | reaction energy (kcal/mol) | kind |
|---|---|---|---|
| C/C=C/C(F)(F)C(S)(CN)SC | 34.6 ± 0.8 | -16.1 ± 0.8 | addition |
| CCCC(F)(F)NCC(=S)SC | 50.6 ± 0.8 | -31.4 ± 0.8 | addition |
| CCC(NCC(=S)SC)C(F)F | 60.4 ± 0.9 | -20.2 ± 0.8 | addition |

Start: CC=C=NCC(=O)ONCC

| product | barrier (kcal/mol) | reaction energy (kcal/mol) | kind |
|---|---|---|---|
| CC=C=NCC(=O)O.CC=N | 58.6 ± 0.8 | -23.9 ± 0.8 |  |
| CC=C=NCC(=O)OC(C)N | 60.0 ± 0.8 | -40.8 ± 0.8 |  |
| C/C=C1\N=CC(ONCC)O1 | 61.7 ± 0.8 | -3.3 ± 0.8 |  |
| C.C=NOC(=O)CN=C=CC | 86.9 ± 0.8 | 15.4 ± 0.8 | loss of methane |

Start: C[C@]1(F)CCCC[C@@]1(Br)CBr

| product | barrier (kcal/mol) | reaction energy (kcal/mol) | kind |
|---|---|---|---|
| Br.CC1(F)CCCC/C1=C\Br | 55.3 ± 0.8 | 20.6 ± 0.8 | loss of hydrogen bromide |
| Br.CC1(F)CCCC=C1CBr | 55.3 ± 0.8 | 18.9 ± 0.8 | loss of hydrogen bromide |
| CC1=CCCCC1(Br)CBr.F | 60.8 ± 0.8 | 11.5 ± 0.8 | loss of hydrogen fluoride |
| C=C1CCCCC1(Br)CBr.F | 60.8 ± 0.8 | 15.9 ± 0.8 | loss of hydrogen fluoride |
| C[C@]1(F)CCCC[C@@H]1C(Br)Br | 71.9 ± 0.8 | 7.1 ± 0.8 |  |
| CC1(F)CCCCC(Br)(Br)C1 | 82.2 ± 0.8 | 8.5 ± 0.8 |  |

Start: C/C(C=O)=C1/[C@@H](C)C[C@H]1F

| product | barrier (kcal/mol) | reaction energy (kcal/mol) | kind |
|---|---|---|---|
| CC1=C(/C(C)=C\O)C(F)C1 | 38.3 ± 0.7 | 6.3 ± 0.7 | [1,5] hydrogen shift |
| C[C@]1(C=O)[C@@H]2[C@H](F)C[C@@]21C | 64.6 ± 2.1 | 8.1 ± 0.7 |  |
| CO/C=C(/C)C1=CCC1F | 75.5 ± 0.7 | 21.6 ± 0.7 | [1,5] shift of a group |

Start: C/C=C(\C)N=N.CNN(C)C#N

| product | barrier (kcal/mol) | reaction energy (kcal/mol) | kind |
|---|---|---|---|
| CNN(C)C1=NC(C)C(C)=NN1 | 32.5 ± 0.9 | -42.3 ± 0.8 | [4+2] cycloaddition |

Start: C=C/N=C1\CN1.CC(=N)C#CF

| product | barrier (kcal/mol) | reaction energy (kcal/mol) | kind |
|---|---|---|---|
| C=C/N=C1\C[NH+]1C(F)=C=C(C)[NH-] | 16.5 ± 0.8 | 16.0 ± 0.9 | addition |
| C=C[N-]C1(/[NH+]=C(\C)C#CF)CN1 | 19.3 ± 0.9 | 11.9 ± 2.2 | addition |

Start: C=C(Br)N(C)CBr

| product | barrier (kcal/mol) | reaction energy (kcal/mol) | kind |
|---|---|---|---|
| Br.C#CN(C)CBr | 43.8 ± 0.5 | 37.5 ± 0.5 | loss of hydrogen bromide |
| BrCBr.C=C=NC | 82.1 ± 0.6 | 28.9 ± 0.5 |  |
| C=C=NCBr.CBr | 84.3 ± 0.6 | 26.6 ± 0.5 | loss of bromomethane |